Partners for CC(=O)C(C)Cl: lowest computed barriers found (gas phase, no zero-point energy; relative to separate molecules; from a machine-learned potential, ±3 kJ/mol)

barrier and reaction energy in kJ/mol
ozone → CC(Cl)C1(C)OOOO1   79   25
isoprene → CC1=CC[C@@](C)([C@@H](C)Cl)OC1   119   -96
phosphaethene → CPO/C(C)=C(\C)Cl   92   -102
vinyl alcohol → C=C(O[C@@H](C)O)[C@H](C)Cl   152   -45
1,3-butadiene → C[C@@H](Cl)[C@]1(C)CC=CCO1   120   -91
phenol → C[C@@H](Cl)[C@](C)(O)[C@H]1C=CC=CC1=O   121   20